[1,5] shift of a group, calculated reaction energy and barrier (electronic energies, gas phase; closed-shell steps only)

reaction energy, barrier in kJ/mol
C=N/C(N)=C(/C)N(S)CC>>CC/N=C(C)\C(N)=N/CS  -111 ± 3  138 ± 3
O=N/C=N\C(O)(S)CO>>OC/C(O)=N\C=N/OS  -49 ± 9  168 ± 9
CSC(C)/N=C(/C)C#N>>C/C=N/C(C)=C=NSC  141 ± 3  228 ± 9
C=N/C(N)=C(/C)N(S)CC>>CCC/N=C(N)\C(C)=N/S  -100 ± 3  258 ± 3
C=C1C(C)=CC[SiH]1C>>C=C/C(C)=C1/C[SiH]1C  164 ± 2  278 ± 2
C/C(=C/C=C=O)C(C)Cl>>CC(=O)/C=C\C(C)=C/Cl  -2 ± 3  291 ± 3
CC/C([SiH3])=C\C1=NCC1>>C=C([SiH3])/C=C1/CCN1C  37 ± 3  298 ± 3
O=S(=O)(OCOC(F)(F)F)c1ccccc1>>O=S(=O)=C1C=CC(OCOC(F)(F)F)C=C1  220 ± 5  409 ± 5
CC(=O)OCOS(=O)(=O)c1ccccc1>>CC(=O)OCOC1C=CC(=S(=O)=O)C=C1  218 ± 4  413 ± 4
COCc1cccc(S(=O)(=O)OC)c1>>COCC1=CC(=S(=O)=O)C=CC1OC  228 ± 4  415 ± 4